Calculated start, saddle point and product (gas phase, no zero-point energy; ±2 kJ/mol)

CN[C@@]1(Cl)C[C@@]1(C)N → C/N=C1\CC1(C)N.Cl (loss of hydrogen chloride)

Start (Å)
C -0.27 -1.48 2.27
N -0.23 -0.22 1.55
C 0.39 -0.28 0.29
Cl 2.16 -0.67 0.34
C -0.37 -0.87 -0.85
C -0.06 0.61 -0.84
C 0.94 1.14 -1.84
N -1.18 1.47 -0.54
H 0.73 -1.90 2.46
H -0.84 -2.20 1.69
H -0.77 -1.33 3.22
H 0.16 0.52 2.11
H -1.39 -1.16 -0.64
H 0.18 -1.48 -1.55
H 0.42 1.39 -2.76
H 1.42 2.05 -1.46
H 1.72 0.42 -2.07
H -0.85 2.36 -0.19
H -1.68 1.66 -1.40

Saddle point (Å), 117 kJ/mol above the start
C 0.05 -1.60 2.23
N 0.07 -0.32 1.54
C -0.16 -0.19 0.30
Cl 2.76 -0.48 0.57
C -0.73 -0.82 -0.87
C -0.32 0.68 -0.86
C 0.86 1.12 -1.68
N -1.45 1.56 -0.69
H 1.08 -1.96 2.23
H -0.59 -2.28 1.68
H -0.32 -1.46 3.24
H 0.66 0.40 1.95
H -1.78 -1.06 -0.87
H -0.07 -1.49 -1.40
H 0.53 1.27 -2.71
H 1.25 2.06 -1.29
H 1.66 0.39 -1.64
H -1.13 2.46 -0.34
H -1.88 1.73 -1.59

Product (Å), +50 kJ/mol from the start
C 0.09 -1.83 2.07
N 0.34 -0.58 1.37
C -0.14 -0.42 0.22
Cl 1.51 2.13 1.79
C -0.94 -0.88 -0.92
C -0.27 0.52 -0.88
C 0.92 0.75 -1.79
N -1.16 1.62 -0.62
H 1.04 -2.31 2.30
H -0.53 -2.51 1.47
H -0.42 -1.61 3.00
H 1.06 0.87 1.76
H -2.02 -0.90 -0.79
H -0.52 -1.62 -1.59
H 0.58 1.06 -2.78
H 1.56 1.53 -1.37
H 1.51 -0.16 -1.90
H -0.69 2.32 -0.06
H -1.44 2.06 -1.49

Changing bonds at start, saddle and product (Å; atoms numbered as listed): N2–H12 1.01, 1.02, 1.66; C3–Cl4 1.82, 2.95, 3.42; Cl4–H12 2.93, 2.67, 1.34